Calculated relative energies of isomers, kcal/mol (gas phase, electronic energies; best shapes found)

O=CO/N=C1\NO1 < O=C/C(N=O)=[NH+]\[O-] < O=CC1(N=O)NO1 < O=N[C@]12ON1[C@@H]2O
0.0, 5.5 ± 2.1, 18.8 ± 0.5, 42.7 ± 0.5